Computed reactant, transition state and product (gas phase, electronic energies; machine-learned potential, ±0.6 kcal/mol)

CC1=CC(F)(F)O1 → CC(=O)C=C(F)F (ring opening)

11
reactant, positions in Å
C -1.26 -1.27 0.00
C -0.23 -0.22 0.04
C 1.08 -0.05 0.22
C 0.81 1.41 -0.01
F 0.99 2.26 1.00
F 1.33 1.98 -1.10
O -0.58 1.12 -0.20
H -0.81 -2.24 0.21
H -1.74 -1.29 -0.97
H -2.02 -1.06 0.75
H 1.95 -0.65 0.44

11
transition state, 30.1 kcal/mol above the reactant
C -1.24 -1.30 -0.12
C -0.41 -0.08 0.08
C 0.96 0.03 0.23
C 1.06 1.43 0.09
F 1.69 2.17 0.95
F 1.00 2.10 -1.03
O -0.94 1.09 0.10
H -0.82 -2.14 0.43
H -1.25 -1.56 -1.18
H -2.26 -1.12 0.21
H 1.72 -0.62 0.63

11
product, -13.2 kcal/mol relative to the reactant
C -1.18 -1.36 0.01
C -0.72 0.07 -0.09
C 0.72 0.28 0.14
C 1.31 1.47 0.09
F 2.60 1.65 0.28
F 0.74 2.61 -0.16
O -1.49 0.98 -0.33
H -0.93 -1.77 0.99
H -0.65 -1.96 -0.73
H -2.25 -1.42 -0.16
H 1.36 -0.56 0.35

Bond lengths, start to saddle to product (Å; atoms in order): C4–O7 1.43, 2.03, 2.88


C=C(CCl)C(=C=O)CCl → O=C1CC(CCl)=C1CCl (ring closure (ring of 4))

15
reactant, positions in Å
C 1.30 -1.60 -0.06
C 0.27 -0.74 -0.06
C -1.12 -1.23 0.19
Cl -2.18 -0.95 -1.23
C 0.42 0.71 -0.29
C 1.40 1.14 -1.07
O 2.25 1.51 -1.77
C -0.50 1.71 0.32
Cl -0.31 1.78 2.11
H 1.13 -2.66 0.05
H 2.32 -1.26 -0.18
H -1.12 -2.30 0.38
H -1.59 -0.72 1.03
H -1.54 1.46 0.14
H -0.30 2.71 -0.06

15
transition state, 26.9 kcal/mol above the reactant
C 1.40 -1.28 -0.02
C 0.12 -0.68 0.05
C -1.15 -1.42 0.28
Cl -2.52 -0.83 -0.69
C 0.28 0.68 -0.26
C 1.48 0.57 -0.96
O 2.22 0.92 -1.80
C -0.50 1.89 0.07
Cl -0.49 2.23 1.84
H 1.50 -2.31 -0.37
H 2.17 -0.93 0.64
H -1.01 -2.47 0.04
H -1.44 -1.33 1.32
H -1.54 1.76 -0.21
H -0.09 2.77 -0.42

15
product, -0.5 kcal/mol relative to the reactant
C 1.49 -1.05 -0.03
C 0.02 -0.65 0.08
C -1.10 -1.52 0.50
Cl -2.68 -0.71 0.46
C 0.19 0.64 -0.30
C 1.65 0.43 -0.48
O 2.58 1.10 -0.85
C -0.66 1.84 -0.47
Cl -0.85 2.70 1.09
H 1.73 -1.79 -0.79
H 1.99 -1.29 0.90
H -1.16 -2.39 -0.14
H -0.93 -1.86 1.52
H -1.66 1.59 -0.82
H -0.19 2.54 -1.16

Changing bonds at start, saddle and product (Å; atoms numbered as listed): C1–C6 2.91, 2.08, 1.55


CC#CC(F)(CC)CN → CC#C/C(=C/C)CN.F (loss of hydrogen fluoride)

21
reactant, positions in Å
C -2.27 0.53 -2.78
C -1.27 0.54 -1.71
C -0.44 0.57 -0.84
C 0.55 0.57 0.24
F 1.31 1.75 0.14
C 1.53 -0.58 0.11
C 0.89 -1.95 0.24
C -0.17 0.64 1.59
N 0.69 0.70 2.76
H -2.70 -0.47 -2.89
H -3.08 1.23 -2.56
H -1.82 0.81 -3.73
H 2.02 -0.48 -0.86
H 2.30 -0.44 0.87
H 0.08 -2.07 -0.48
H 1.63 -2.73 0.05
H 0.49 -2.11 1.24
H -0.84 -0.21 1.68
H -0.79 1.54 1.57
H 1.22 -0.15 2.87
H 1.36 1.46 2.66

21
transition state, 60.0 kcal/mol above the reactant
C -1.60 1.62 -3.17
C -1.00 1.02 -1.99
C -0.48 0.54 -1.01
C 0.04 -0.09 0.15
F 1.57 1.32 0.58
C 1.09 -1.03 -0.01
C 1.33 -2.16 0.97
C -0.73 0.18 1.43
N 0.03 0.35 2.65
H -2.19 0.88 -3.71
H -2.24 2.45 -2.91
H -0.82 1.98 -3.85
H 1.27 -1.29 -1.05
H 1.76 -0.03 0.23
H 0.50 -2.87 0.98
H 2.22 -2.70 0.67
H 1.49 -1.80 1.98
H -1.43 -0.65 1.53
H -1.32 1.08 1.25
H 0.34 -0.54 3.01
H 0.84 0.91 2.43

21
product, 6.7 kcal/mol relative to the reactant
C -0.68 2.47 -2.72
C -0.51 1.40 -1.74
C -0.35 0.50 -0.95
C -0.20 -0.54 0.03
F 2.49 0.44 1.35
C 0.71 -1.51 -0.17
C 1.02 -2.66 0.75
C -1.11 -0.41 1.23
N -0.90 0.78 2.04
H -1.25 2.12 -3.58
H -1.21 3.31 -2.29
H 0.29 2.82 -3.07
H 1.28 -1.48 -1.09
H 1.81 0.08 0.84
H 0.49 -2.61 1.69
H 0.78 -3.60 0.26
H 2.09 -2.68 0.96
H -1.02 -1.28 1.87
H -2.14 -0.39 0.87
H 0.04 0.78 2.42
H -0.96 1.61 1.46

Changing bonds at start, saddle and product (Å; atoms numbered as listed): C4–F5 1.41, 2.13, 3.16; C6–H14 1.09, 1.23, 2.18; F5–H14 2.51, 1.42, 0.93